C/N=C\c1ccco1 with 5 partners: lowest calculated barriers found (electronic energies, gas phase; relative to separate molecules; machine-learned potential, ±0.7 kcal/mol)

barrier and reaction energy in kcal/mol
hydrogen sulfide → CNC(S)c1ccco1   21.7   -12.2
1,3-butadiene → CN1CC=CCC1c1ccco1   23.2   -31.8
hydrogen fluoride → CNC(F)c1ccco1   26.1   -11.3
hydrogen cyanide → C=NC(C=N)c1ccco1   39.1   -5.5
water → CNC(O)c1ccco1   40.1   -9.2